Easiest computed reactions found for Nc1ccc(CC(=O)F)cc1, by partner (gas phase, no zero-point energy; reactants and products apart; machine-learned potential, ±1 kcal/mol)

| partner | products | barrier (kcal/mol) | reaction energy (kcal/mol) |
|---|---|---|---|
| vinyl alcohol | N[C@@]12C=C[C@@](CC(=O)F)(C=C1)C[C@H]2O | 39 | 5 |
| phosphaethene | CPC1C=C(CC(=O)F)C=CC1=N | 24 | -3 |
| methyl vinyl ether | CO[C@H]1C[C@@H]2C=C(N)[C@H]1C=C2CC(=O)F | 39 | 2 |
| formonitrile oxide | Nc1ccc(C=C=O)cc1.O/N=C\F | 52 | 8 |
| 1,3-butadiene | C=CC(C)O/C(F)=C/c1ccc(N)cc1 | 43 | 8 |
| ammonia | Nc1ccc(CC(N)(O)F)cc1 | 34 | -7 |
| nitrone | C=NC.Nc1ccc(CC2(F)OO2)cc1 | 51 | 43 |
| ozone | NC1=C[C@H]2OOO[C@@]2(CC(=O)F)C=C1 | 10 | -25 |